Lowest calculated barriers found (electronic energies, gas phase; reactants and products apart; machine-learned potential)

Reactions of O=C/C=C/Oc1ccccc1.O=COO

| product | barrier (kcal/mol) | reaction energy (kcal/mol) |
|---|---|---|
| O=C/C=C/O[C@]12C=CC=C[C@H]1O2.O=CO | 28 ± 1 | -24 ± 1 |
| O=C/C=C/OC1=C[C@H]2O[C@H]2C=C1.O=CO | 28 ± 1 | -20 ± 1 |
| O=C/C=C/OC1=CC=C[C@H]2O[C@@H]12.O=CO | 29 ± 1 | -18 ± 1 |

Reactions of CS/C=C\C=O.O=COO

| product | barrier (kcal/mol) | reaction energy (kcal/mol) |
|---|---|---|
| CS(=O)/C=C\C=O.O=CO | 18 ± 1 | -41 ± 1 |
| CS[C@H](C=C=O)[C@H](O)OO | 63 ± 1 | -2 ± 1 |

Reactions of O=C/C=C/F.Oc1ccccc1

| product | barrier (kcal/mol) | reaction energy (kcal/mol) |
|---|---|---|
| O=C[C@H]1[C@@H]2C=C[C@@](O)(C=C2)[C@@H]1F | 37 ± 1 | 3 ± 1 |
| O=C[C@H](CF)[C@H]1C=CC=CC1=O | 43 ± 1 | -3 ± 1 |

Reactions of O=C/C=C/S.Oc1ccccc1

| product | barrier (kcal/mol) | reaction energy (kcal/mol) |
|---|---|---|
| O=C[C@H](C=S)[C@@H]1CC=CC=C1O | 40 ± 1 | 14 ± 1 |
| O=C[C@H](C=S)[C@H]1C=CC=C[C@@H]1O | 49 ± 1 | 18 ± 1 |

Reactions of O=C/C=C\CCl.Oc1ccccc1

| product | barrier (kcal/mol) | reaction energy (kcal/mol) |
|---|---|---|
| O=C[C@H]1[C@@H]2C=C[C@@](O)(C=C2)[C@H]1CCl | 31 ± 1 | 5 ± 1 |
| O=C[C@H]1[C@H]2C=C[C@H](C(O)=C2)[C@H]1CCl | 31 ± 1 | 2 ± 1 |
| O=C[C@H](CCCl)[C@@H]1C=CC=CC1=O | 35 ± 1 | -7 ± 1 |
| O=C[C@H](/C=C\Cl)[C@@H]1C=CC=C[C@H]1O | 60 ± 1 | 15 ± 1 |

Reactions of CS(=O)(=O)/C=C/C=O.Oc1ccccc1

| product | barrier (kcal/mol) | reaction energy (kcal/mol) |
|---|---|---|
| CS(=O)(=O)[C@H]1[C@@H]2C=C[C@@](O)(C=C2)[C@@H]1C=O | 26 ± 1 | -1 ± 1 |

Reactions of COC(=O)/C=C\C=O.Oc1ccccc1

| product | barrier (kcal/mol) | reaction energy (kcal/mol) |
|---|---|---|
| COC(=O)[C@H]1[C@H]2C=C[C@H](C(O)=C2)[C@H]1C=O | 30 ± 1 | 3 ± 1 |
| COC(=O)[C@H](CC=O)[C@@H]1C=CC=CC1=O | 34 ± 1 | -5 ± 1 |

Reactions of O=C/C=C/CF.Oc1ccccc1

| product | barrier (kcal/mol) | reaction energy (kcal/mol) |
|---|---|---|
| O=C1C=CC=C[C@H]1[C@H](O)/C=C/CF | 22 ± 1 | 3 ± 1 |
| O=C[C@H](CCF)[C@@H]1C=CC=CC1=O | 35 ± 1 | -4 ± 1 |
| O[C@@]12C=C[C@@H](C=C1)O[C@H]2/C=C/CF | 43 ± 1 | 26 ± 1 |

Reactions of C=P.O=C/C=C\C(F)(F)F

| product | barrier (kcal/mol) | reaction energy (kcal/mol) |
|---|---|---|
| FC(F)(F)C1C=COPC1 | 17 ± 1 | -53 ± 1 |
| C=PC(CC=O)C(F)(F)F | 23 ± 1 | -30 ± 1 |
| C=PC(C=O)CC(F)(F)F | 29 ± 1 | -33 ± 1 |

Reactions of C=P.O=C/C=C/CC(=O)O

| product | barrier (kcal/mol) | reaction energy (kcal/mol) |
|---|---|---|
| O=C(O)CC1C=COPC1 | 13 ± 1 | -46 ± 1 |
| CPOC(=O)C/C=C/C=O | 13 ± 1 | -33 ± 1 |
| O=CC(/C=C/C(=O)O)CP | 22 ± 1 | -22 ± 1 |
| CPO/C(O)=C\C=C\C=O | 24 ± 1 | -16 ± 1 |
| O=C/C=C/C=C(/O)OCP | 36 ± 1 | 8 ± 1 |

Reactions of C=P.O=C/C=C/C1CO1

| product | barrier (kcal/mol) | reaction energy (kcal/mol) |
|---|---|---|
| C1=C[C@H]([C@H]2CO2)CPO1 | 12 ± 1 | -45 ± 1 |
| O=C[C@H]1PC[C@@H]1[C@@H]1CO1 | 27 ± 2 | -31 ± 1 |
| C=P[C@H](CC=O)[C@H]1CO1 | 28 ± 1 | -22 ± 1 |
| C=P[C@H](/C=C\O)[C@H]1CO1 | 32 ± 1 | -18 ± 1 |
| CPOC=C=CC1CO1 | 35 ± 1 | -10 ± 1 |

Reactions of C=P.N/C=C/C=O

| product | barrier (kcal/mol) | reaction energy (kcal/mol) |
|---|---|---|
| N=CC(C=O)CP | 18 ± 1 | -16 ± 1 |
| C=PO/C=C\CN | 28 ± 1 | -17 ± 1 |
| CPN/C=C/C=O | 37 ± 1 | -33 ± 1 |
| CPOC=C=CN | 41 ± 1 | -4 ± 1 |